Lowest calculated barriers found (gas phase, electronic energies; relative to separate molecules; closed-shell steps only; from a machine-learned potential)

reaction, barrier, reaction energy (kcal/mol)
C=CC(=C)OC.COC(=O)C1CO1 -> COC1=CCO[C@@](OC)([C@H]2CO2)C1 | 34.5 ± 0.5 | -8.3 ± 0.5
C=CC(=C)OC.COC(=O)C1CO1 -> COC1=CCO[C@@](OC)([C@@H]2CO2)C1 | 36.8 ± 0.5 | -4.3 ± 0.5
C=CC(=C)OC.COC(=O)C1CO1 -> COC1=CC[C@@](OC)([C@@H]2CO2)OC1 | 43.8 ± 0.5 | -6.3 ± 0.5
C=CC(=C)OC.OCCC1CO1 -> C/C=C(\C[C@@H]1O[C@H]1CCO)OC | 60.7 ± 0.5 | -25.2 ± 0.5
C=CC(=C)OC.CC(=O)C1CO1 -> C=CC(C)(OC)O/C(C)=C1\CO1 | 50.2 ± 0.5 | 11.8 ± 0.5
C=CC(=C)OC.CC(=O)C1CO1 -> C=C[C@@]1(OC)C[C@@H](C(C)=O)CO1 | 54.2 ± 2.1 | -46.6 ± 0.5
C=CN(C)C.FC1CO1 -> C=C[N+](C)(C)CC([O-])F | 38.3 ± 0.6 | 0.6 ± 0.6
C=CN(C)C.FC1CO1 -> CN(C)[C@@H]1CC[C@@H](F)O1 | 42.4 ± 0.6 | -54.2 ± 0.6
C=CN(C)C.FC1CO1 -> C=CN(C)COC(C)F | 60.6 ± 2.1 | -39.6 ± 0.6
C=CN(C)C.FC1CO1 -> CN(C)[C@@H]1C[C@@H](F)CO1 | 60.8 ± 0.6 | -43.7 ± 0.6
C=CN(C)C.FCC1CO1 -> CN(C)[C@@H]1C[C@@H](CF)CO1 | 54.3 ± 0.7 | -46.6 ± 0.7
C=CN(C)C.FCC1CO1 -> C=CN(C)COC(C)CF | 60.7 ± 0.7 | -33.6 ± 0.7
C=CN(C)C.FCC1CO1 -> CN(C)[C@@H](F)CC[C@H]1CO1 | 63.2 ± 0.7 | -29.8 ± 0.7
C=CN(C)C.FCC1CO1 -> C[C@@H]([C@H](F)[C@H]1CO1)N(C)C | 65.5 ± 0.7 | -21.5 ± 0.7
C1CO1.C=CN(C)C -> C=C[N+](C)(C)CC[O-] | 37.1 ± 0.6 | 18.0 ± 0.6
C1CO1.C=CN(C)C -> CN(C)C1CCCO1 | 51.1 ± 0.6 | -47.7 ± 0.6